[1,3] shift of a group: 6 computed examples (electronic energies, gas phase; closed-shell steps only; machine-learned potential, ±0.6 kcal/mol)

(barrier, reaction energy; kcal/mol)
CC(=S)SC1=NCCC1>>CC(=S)N1CCCC1=S  25  -12
CC(=O)N(C)C=O>>C/N=C/OC(C)=O  41  16
CO/C=N/C(=O)O/C(C)=C\Br>>C/C(=C/Br)OC(=O)N(C)C=O  53  -19
C=C1OC(C)=C(Br)C1S>>C=C1[C@H](S)[C@]1(Br)C(C)=O  71  22
C=C(/C(F)=C\C)C(C)(C)C>>CC=C=C(CF)C(C)(C)C  73  13
O=C1NC[SiH2]C1=S>>S=C=C1NC[SiH2]O1  73  13